Computed reactions and their energies (gas phase, no zero-point energy; reactants and products apart; closed-shell steps only; machine-learned potential)

reactant: C[C:2](CO[SiH2:1][N:4](C)C)=[O:3]
product: C[C:2]1([N:4](C)C)CO[SiH2:1][O:3]1
bonds: broken Si1-N4; formed Si1-O3, C2-N4
reaction energy: -47 ± 3 kJ/mol

reactant: CN(C)[SiH2:1]OC[C:2](C)=[O:3]
product: CN(C)[Si@@H:1]1OC[C@H:2](C)[O:3]1
bonds: broken Si1-H4; formed Si1-O3, C2-H4
reaction energy: -161 ± 3 kJ/mol

reactant: CN(C)[SiH2]OCC([CH3:1])=[O:2]
product: CN(C)[SiH2]OCC(=[CH2:1])[OH:2]
bonds: broken C1-H3; formed O2-H3
reaction energy: 49 ± 3 kJ/mol

reactant: CC([CH2:1]O[SiH2]N(C)C)=[O:2]
product: C/C(=[CH:1]\O[SiH2]N(C)C)[OH:2]
bonds: broken C1-H3; formed O2-H3
reaction energy: 43 ± 3 kJ/mol

reactant: CC(=O)[CH2:1][O:2][SiH2:3]N(C)C
product: CC(=O)[CH:1]=[O:2].CN(C)[SiH3:3]
bonds: broken C1-H4, O2-Si3; formed Si3-H4
reaction energy: 216 ± 3 kJ/mol

reactant: CC(=O)CO[SiH2:1][N:2](C)[CH3:3]
product: CC(=O)CO[SiH3:1].C[N:2]=[CH2:3]
bonds: broken Si1-N2, C3-H4; formed Si1-H4
reaction energy: 181 ± 3 kJ/mol

reactant: C/[N:3]=[C:4](\Cl)OCl.F[C:1]1=N[CH:2]1Br
product: C[N:3]([C@@:1]1(F)N=[C:2]1Br)[C@H:4](Cl)OCl
bonds: broken C2-H5; formed C1-N3, H5-C4
reaction energy: -86 ± 3 kJ/mol

reactant: CS/C(CBr)=[CH:1]\C(C)=[O:2]
product: CSC(CBr)=[C:1]=C(C)[OH:2]
bonds: broken C1-H3; formed O2-H3
reaction energy: 88 ± 3 kJ/mol

reactant: CC(/C=C(/CBr)[S:2][CH3:1])=[O:3]
product: C/C(=C/C(CBr)=[S:2])[O:3][CH3:1]
bonds: broken C1-S2; formed C1-O3
reaction energy: 58 ± 3 kJ/mol

reactant: CS/C(=C\C([CH3:1])=[O:2])CBr
product: CS/C(=C\C(=[CH2:1])[OH:2])CBr
bonds: broken C1-H3; formed O2-H3
reaction energy: 35 ± 3 kJ/mol

reactant: CC(=O)/[CH:3]=C(/CBr)[S:2][CH3:1]
product: CC(=O)[CH:3](C(CBr)=[S:2])[CH3:1]
bonds: broken C1-S2; formed C1-C3
reaction energy: -19 ± 3 kJ/mol

reactant: CC(=O)/C=C(\[S:1]C)[CH2:2]Br
product: C/C([O-])=C\C([SH+:1]C)=[CH:2]\Br
bonds: broken C2-H3; formed S1-H3
reaction energy: 265 ± 3 kJ/mol

reactant: CS/C(=C\C(C)=[O:1])[CH2:2]Br
product: CSC(/C=C(\C)[OH:1])=[CH:2]/Br
bonds: broken C2-H3; formed O1-H3
reaction energy: 34 ± 3 kJ/mol

reactant: N#C/C=[C:1]1\[O:2][CH2:3][S:4]1
product: N#CC=[C:1]=[S:4].[O:2]=[CH2:3]
bonds: broken C1-O2, C3-S4
reaction energy: 82 ± 2 kJ/mol

reactant: C1C[CH:3]=[C:4]2CP12.NSC([CH3:1])=[S:2]
product: NSC(=[CH2:1])[S:2][C:4]12CP1CC[CH2:3]2
bonds: broken C1-H5; formed S2-C4, H5-C3
reaction energy: -195 ± 3 kJ/mol

reactant: C1C[CH:3]=[C:4]2CP12.NSC([CH3:1])=[S:2]
product: NSC(=[CH2:1])[S:2][C@H:3]1CCP2C[C@@H:4]21
bonds: broken C1-H5; formed S2-C3, H5-C4
reaction energy: -190 ± 3 kJ/mol

reactant: C1=[C:3]2C[P:4]2CC1.C[C:1](SN)=[S:2]
product: C[C:1]1(SN)[S:2][P:4]2CCC=[C:3]1C2
bonds: broken C3-P4; formed C1-C3, S2-P4
reaction energy: -260 ± 3 kJ/mol

reactant: CC[C:1](C)(C=[NH:2])[CH2:3][SH:4]
product: CC/[C:1](C)=C\[NH2:2].[CH2:3]=[S:4]
bonds: broken C1-C3, S4-H5; formed N2-H5
reaction energy: 120 ± 2 kJ/mol

reactant: CC[C:1](C)([CH:2]=N)[CH2:3][SH:4]
product: CC/[C:1](C)=[CH:3]/[SH:4].N=[CH2:2]
bonds: broken C1-C2, C3-H5, S4-H6; formed C2-H6, S4-H5
reaction energy: 109 ± 2 kJ/mol

reactant: C[CH2:1][C:2](C)(CS)[CH:3]=N
product: C/[CH:1]=[C:2](\C)CS.N=[CH2:3]
bonds: broken C1-H4, C2-C3; formed C3-H4
reaction energy: 112 ± 2 kJ/mol

reactant: CC[C:1](C)([CH:2]=N)[CH2:3][SH:4]
product: CC/[C:1](C)=[CH:3]\[SH:4].N=[CH2:2]
bonds: broken C1-C2, C3-H5, S4-H6; formed C2-H6, S4-H5
reaction energy: 109 ± 2 kJ/mol

reactant: CC[C:1](C)(C=N)[CH2:2][SH:3]
product: CC[CH:1](C)C=N.[CH2:2]=[S:3]
bonds: broken C1-C2, S3-H4; formed C1-H4
reaction energy: 117 ± 2 kJ/mol

reactant: FCC[O:1][SiH2][SH:2]
product: FCC[OH+:1][SiH2][S-:2]
bonds: broken S2-H3; formed O1-H3
reaction energy: 130 ± 2 kJ/mol

reactant: C(O[SiH2][SH:3])[CH2:1][F:2]
product: C1O[SiH2][S:3][CH2:1]1.[FH:2]
bonds: broken C1-F2, S3-H4; formed C1-S3, F2-H4
reaction energy: -6 ± 2 kJ/mol

reactant: S[SiH2]O[CH2:1][CH2:2][F:3]
product: S[SiH2]O[CH:1]=[CH2:2].[FH:3]
bonds: broken C1-H4, C2-F3; formed F3-H4
reaction energy: 45 ± 2 kJ/mol

reactant: S[SiH2:1]OC[CH2:2][F:3]
product: S[SiH:1](OC[CH3:2])[F:3]
bonds: broken Si1-H4, C2-F3; formed Si1-F3, C2-H4
reaction energy: -241 ± 2 kJ/mol

reactant: S[SiH2]O[CH2:1][CH2:2][F:3]
product: S[SiH2]O[CH:1]([CH3:2])[F:3]
bonds: broken C1-H4, C2-F3; formed C1-F3, C2-H4
reaction energy: -48 ± 2 kJ/mol

reactant: CC[C:1]1=[C:2](Cl)ON1.C[CH:4](Br)N=[CH2:3]
product: CC[C@H:1]1NO[C@:2]1(Cl)[CH2:3]/N=[C:4](/C)Br
bonds: broken C4-H5; formed C1-H5, C2-C3
reaction energy: -166 ± 4 kJ/mol

reactant: C/[N+](=[CH:1]\CO)[O-:2]
product: CN([C:1]CO)[OH:2]
bonds: broken C1-H3; formed O2-H3
reaction energy: 97 ± 2 kJ/mol

reactant: C/[N+](=[CH:1]\C[OH:3])[O-:2]
product: CN([CH:1]1C[O:3]1)[OH:2]
bonds: broken O3-H4; formed C1-O3, O2-H4
reaction energy: 45 ± 2 kJ/mol

reactant: OC/C=[N+](\[CH3:1])[O-:2]
product: OC/C=[N+](\[CH2-:1])[OH:2]
bonds: broken C1-H3; formed O2-H3
reaction energy: 121 ± 2 kJ/mol

reactant: C/[N+](=C\[CH2:2]O)[O-:1]
product: CN(/C=[CH:2]/O)[OH:1]
bonds: broken C2-H3; formed O1-H3
reaction energy: 6 ± 2 kJ/mol

reactant: C/[N+](=C\[CH2:2]O)[O-:1]
product: CN(/C=[CH:2]\O)[OH:1]
bonds: broken C2-H3; formed O1-H3
reaction energy: -13 ± 2 kJ/mol

reactant: C[P:1]1C[CH:2]1[CH:3]=O
product: C[PH:1]C[CH:2]=[C:3]=O
bonds: broken P1-C2, C3-H4; formed P1-H4
reaction energy: 32 ± 2 kJ/mol

reactant: C([CH:3]1C[P:2]1[CH3:1])=[O:4]
product: C(=[CH:3]\C[P:2]=[CH2:1])/[OH:4]
bonds: broken C1-H5, P2-C3; formed O4-H5
reaction energy: 75 ± 2 kJ/mol

reactant: CP1C[CH:1]1C=[O:2]
product: CP1C/[C:1]1=C/[OH:2]
bonds: broken C1-H3; formed O2-H3
reaction energy: 76 ± 2 kJ/mol

reactant: C=C(CO)[NH:3]N.CC[S:1][C:2](N)=S
product: C=C(CO)[N:3](N)[C:2](N)=S.CC[SH:1]
bonds: broken S1-C2, N3-H4; formed S1-H4, C2-N3
reaction energy: -3 ± 4 kJ/mol

reactant: C=C1C=CS[CH2:1][C:2]1(C)[Cl:3]
product: C=C1C=CS[CH:1]=[C:2]1C.[ClH:3]
bonds: broken C1-H4, C2-Cl3; formed Cl3-H4
reaction energy: 43 ± 3 kJ/mol

reactant: C=C1C=CSC[C:1]1([CH3:2])[Cl:3]
product: C=C1C=CSC[C:1]1=[CH2:2].[ClH:3]
bonds: broken C1-Cl3, C2-H4; formed Cl3-H4
reaction energy: 79 ± 3 kJ/mol

reactant: ClC1([CH3:3])CSC=C[C:2]1=[CH2:1]
product: Cl[C@@]12CSC=C[C@:2]1([CH3:1])[CH2:3]2
bonds: broken C3-H4; formed C1-H4, C2-C3
reaction energy: 48 ± 3 kJ/mol

reactant: C=[C:1]1C=C[S:2][CH2:3][C:4]1(C)Cl
product: C=[C:1]=CC=[S:2].C[C:4](Cl)=[CH2:3]
bonds: broken C1-C4, S2-C3
reaction energy: 239 ± 3 kJ/mol